[1,5] shift of a group, calculated barrier (gas phase, no zero-point energy; closed-shell steps only)

barrier in kcal/mol
- CC1=CCC(O)C=N1 → CC1=NC=CCC1O: 64 ± 1
- CO/C=C(\C)C(F)=C1CC1 → C=C1CC(OC)C(C)=C1F: 41 ± 2
- C=NC#CC([SiH3])([SiH3])OC → COCN=C=C=C([SiH3])[SiH3]: 72 ± 1
- C#C/C=C\C(S)=C/C → CC=C=CC=C=CS: 55 ± 1
- F/C=C(\Br)C1=COC(F)N1 → O=CC1=C(Br)[C@H](F)[C@H](F)N1: 63 ± 1
- N#C/N=C1\[C@H]2C[C@@]12S → SC1=C2N=C=NC2C1: 59 ± 2